Calculated reactions (gas phase, no zero-point energy; closed-shell steps only; from a machine-learned potential, ±9 kJ/mol)

CC[C@H]1CC[C@]1(CN)NC
→ C=CC(CN)(CCC)NC: barrier 351 kJ/mol